[1,3] hydrogen shift, calculated (gas phase, electronic energies; closed-shell steps only; from a machine-learned potential, ±0.6 kcal/mol)

barrier in kcal/mol
CCN/C(O)=C(\C)CN | CCNC(=O)C(C)CN | 48
CN[Si](C)(C)S | C[NH2+][Si](C)(C)[S-] | 26
CCC(C)(Cl)N(C)/N=C/S | CCC(C)(Cl)[NH+](C)/N=[C-]/S | 50
C=CC(=C)[O-] | C=C=C(C)[O-] | 62
OC1N=C(CF)NS1 | OC1N/C(=C/F)NS1 | 72
CC1=C(P)C(=O)CO1 | Cc1occ(O)c1P | 74